Reactions found by calculation (gas phase, electronic energies; products apart; machine-learned potential, ±2 kJ/mol)

reactant: C=[C:1]=C[CH:2](C)[O:3][CH2:4]F
product: C=[CH:1]/C=[CH:2]/C.F[CH:4]=[O:3]
bonds: broken C2-O3, C4-H5; formed C1-H5
barrier: 183 kJ/mol
reaction energy: -69 kJ/mol

reactant: FCO[CH:3]([CH:2]=C=[CH2:1])[CH3:4]
product: C([CH3:1])#[CH:2].FCO[CH:3]=[CH2:4]
bonds: broken C2-C3, C4-H5; formed C1-H5
barrier: 263 kJ/mol
reaction energy: 106 kJ/mol

reactant: C=C=C[CH:1]([CH3:2])[O:3]CF
product: C=C=C[CH:1]=[CH2:2].FC[OH:3]
bonds: broken C1-O3, C2-H4; formed O3-H4
barrier: 267 kJ/mol
reaction energy: 78 kJ/mol

reactant: C=[C:1]=C[CH:2](C)[O:3][CH2:4][F:5]
product: C=[C:1](/C=[CH:2]/C)[F:5].[O:3]=[CH2:4]
bonds: broken C2-O3, C4-F5; formed C1-F5
barrier: 283 kJ/mol
reaction energy: 6 kJ/mol

reactant: C=C=C[CH:1](C)[O:2][CH2:3][F:4]
product: C=C=C[CH:1](C)[F:4].[O:2]=[CH2:3]
bonds: broken C1-O2, C3-F4; formed C1-F4
barrier: 307 kJ/mol
reaction energy: 72 kJ/mol

reactant: C[NH:1][N:2](CN)[Cl:3]
product: C/[N:1]=[N:2]/CN.[ClH:3]
bonds: broken N1-H4, N2-Cl3; formed Cl3-H4
barrier: 62 kJ/mol
reaction energy: -29 kJ/mol